Addition, calculated barrier (gas phase, no zero-point energy; relative to separate molecules; closed-shell steps only)

barrier in kJ/mol
O=C(Cl)C1=NS1.O=C1CNS1 → O=C1CN(C(O)(Cl)C2=NS2)S1: 103 ± 3
N=CSCN.S=NCN1CN1 → N=CSCNSNCN1CN1: 111 ± 9
C=C=N/C=C/C.SNC1=CCN1 → C=C(/N=C\CC)N(S)C1=CCN1: 114 ± 4
CN(O)C(O)Cl.O=C(O)C1=NS1 → CN(O[C@]1(C(=O)O)NS1)[C@H](O)Cl: 177 ± 4
CCC=C=O.ClC1N=CCO1 → CCCC(=O)C1COC(Cl)=N1: 201 ± 3
C=C1CC1=C=S.NC1=CCNO1 → CC1=C(C(=S)C2CNOC2=N)C1: 206 ± 4